[R]C(C=C)OC=C: calculated barriers against R (gas phase, electronic energies; closed-shell steps only; lowest routes found)

R = methylthio: C=COC(C=C)SC → CSC1=CCCCO1

| R | barrier (kcal/mol) | reaction energy (kcal/mol) |
|---|---|---|
| tert-butyl | 66.7 ± 0.4 | -24.5 ± 0.4 |
| ethyl | 67.3 ± 0.3 | -24.8 ± 0.3 |
| carboxy | 63.5 ± 0.4 | -26.1 ± 0.4 |
| oxiranyl | 67.2 ± 0.4 | -26.1 ± 0.4 |
| methylthio | 64.8 ± 0.6 | -23.9 ± 0.6 |
| 2-oxopropyl | 69.1 ± 0.4 | -24.7 ± 0.4 |
| 4-pyridyl | 62.2 ± 0.8 | -27.9 ± 0.8 |
| chloromethyl | 66.7 ± 0.6 | -25.9 ± 0.6 |
| 2-hydroxyethyl | 68.9 ± 0.4 | -25.4 ± 0.4 |
| fluoromethyl | 65.8 ± 0.6 | -25.7 ± 0.6 |
| cyanomethyl | 67.8 ± 0.6 | -25.2 ± 0.6 |
| isopropyl | 67.0 ± 0.4 | -24.8 ± 0.4 |
| trifluoromethoxy | 69.4 ± 0.8 | -22.4 ± 0.8 |
| trifluoromethyl | 68.3 ± 0.7 | -23.9 ± 0.7 |
| acetamido | 67.9 ± 0.7 | -20.0 ± 0.7 |
| H | 70.0 ± 0.2 | -22.8 ± 0.2 |
| methoxy | 64.8 ± 0.3 | -25.3 ± 0.3 |
| allyl | 66.7 ± 0.4 | -25.3 ± 0.4 |
| ethynyl | 62.2 ± 0.3 | -28.1 ± 0.3 |